Addition: 6 computed examples (gas phase, electronic energies; relative to separate molecules; closed-shell steps only; from a machine-learned potential, ±0.8 kcal/mol)

(reaction energy; kcal/mol)
- CC(N)(F)C=N.OC#CCO → C[C@@](N)(F)[C@H](N)C(O)=C=CO: -35.5
- C/C(P)=C\C=O.CCC(O)SO → CC[C@@H](O)SO[C@H](O)/C=C(\C)P: -8.7
- CC1=C(Cl)C1S.FC1CN=NS1 → C[C@@H]1[C@H](S)[C@@]1(Cl)N1N=C[C@H](F)S1: -36.5
- N#CCCCl.O=C(Br)CP → N=C(CCCl)O/C(Br)=C\P: +13.1
- CCC(=O)CS.CNCSS → CCC(O)(CS)N(C)CSS: -5.0
- C=C(C)OC=N.N[C@@H]1[C@H]2CON12 → CC(C)(N[C@@H]1[C@H]2CON21)OC=N: -21.6